Calculated relative energies of isomers, kcal/mol (gas phase, no zero-point energy; best shapes found; ±0.8 kcal/mol)

C=C=C[C@@]1(C)CNC[C@]1(C)N < C=C=CC(C)(CNC)C(C)=N < C=C=CC(C)CNCC(C)=N
0.0, 8.7, 9.9